Calculated reactions, lowest barriers found (gas phase, no zero-point energy; products apart; closed-shell steps only)

CN([SiH2]O)C(=O)Cl

| product | barrier (kJ/mol) | reaction energy (kJ/mol) |
|---|---|---|
| C/N=C(\Cl)O[SiH2]O | 69 ± 2 | 21 ± 2 |
| CN=C=O.O[SiH2]Cl | 101 ± 2 | 22 ± 2 |
| C[NH+]([SiH2][O-])C(=O)Cl | 239 ± 2 | 192 ± 2 |
| CO/C(Cl)=N/[SiH2]O | 317 ± 2 | 85 ± 2 |
| CC(=O)N(Cl)[SiH2]O | 326 ± 2 | 99 ± 2 |

C=C(O)C[C@@H]1O[C@H]1C

| product | barrier (kJ/mol) | reaction energy (kJ/mol) |
|---|---|---|
| C=CC(O)CC(=C)O | 250 ± 1 | -32 ± 1 |
| CC(=O)C[C@@H]1O[C@H]1C | 252 ± 1 | -40 ± 1 |
| C=C(O)/C=C/C(C)O | 262 ± 1 | -45 ± 1 |
| C=C=C[C@@H]1O[C@H]1C.O | 351 ± 1 | 129 ± 1 |
| C#CC[C@@H]1O[C@H]1C.O | 361 ± 1 | 134 ± 1 |

BNCOCCC=C

| product | barrier (kJ/mol) | reaction energy (kJ/mol) |
|---|---|---|
| BN=C.C=CCCO | 268 ± 2 | 109 ± 2 |
| BNC.C=CCC=O | 329 ± 2 | 38 ± 2 |
| BN1CCCCOC1 | 349 ± 2 | -56 ± 2 |
| BNCCC=C.C=O | 358 ± 3 | 58 ± 2 |

C[C@@H]1O[C@@]1(Cl)/C=N/S

| product | barrier (kJ/mol) | reaction energy (kJ/mol) |
|---|---|---|
| CC(Cl)C(=O)/C=N/S | 169 ± 2 | -98 ± 2 |
| CC([O-])/C(Cl)=C\N=[SH+] | 200 ± 9 | 197 ± 9 |
| CC1O/C1=C/N=S.Cl | 208 ± 2 | 138 ± 2 |
| C=CC(O)(Cl)/C=N/S | 233 ± 2 | -52 ± 2 |
| CC(O)C(Cl)=C=NS | 298 ± 2 | 4 ± 2 |